Easiest reactions found, calculated (electronic energies, gas phase; products apart; closed-shell steps only; machine-learned potential)

reaction, barrier, reaction energy (kJ/mol)
CC(=O)NCNC(=O)CS(C)=O -> C/C(O)=N\CNC(=O)CS(C)=O | 208 ± 4 | 66 ± 4
CC(=O)NCNC(=O)CS(C)=O -> CC(=O)NCN=C=O.[CH2-][S+](C)O | 246 ± 4 | 213 ± 4
CC(=O)NCNC(=O)CS(C)=O -> CC(=O)NCN/C(O)=C/S(C)=O | 256 ± 4 | 65 ± 4
C=CCCNC(=O)CN(C)C -> CN(C)CC(=O)NCC1CC1 | 347 ± 9 | 24 ± 3
C=CCCNC(=O)CN(C)C -> C=CC.C=NC(=O)CN(C)C | 435 ± 3 | 152 ± 3
O=NOCC(=O)NCF -> N=O.O=CC(=O)NCF | 166 ± 3 | 76 ± 3
O=NOCC(=O)NCF -> O=NN(CF)C(=O)CO | 187 ± 3 | -5 ± 3
O=NOCC(=O)NCF -> C=NC(=O)CON=O.F | 242 ± 3 | 110 ± 3
O=NOCC(=O)NCF -> O=NO/C=C(/O)NCF | 283 ± 3 | 102 ± 3
O=NOCC(=O)NCF -> CON=O.O=C=NCF | 396 ± 3 | 88 ± 3
NCOC1=NCCO1 -> C=N.O=C1NCCO1 | 95 ± 2 | 22 ± 2
NCOC1=NCCO1 -> C/C=N\C(=O)OCN | 300 ± 2 | -20 ± 2
O=C(CCCO)NCCl -> C=NC(=O)CCCO.Cl | 166 ± 3 | 114 ± 3
O=C(CCCO)NCCl -> OC1(NCCl)CCCO1 | 177 ± 3 | 31 ± 3
O=C(CCCO)NCCl -> C=CCC(=O)NCCl.O | 295 ± 3 | 59 ± 3
O=C(CCCO)NCCl -> OCC/C=C(\O)NCCl | 305 ± 3 | 108 ± 3
O=C(CCCO)NCCl -> NCCl.O=C=CCCO | 343 ± 3 | 168 ± 3
O=C(CCCO)NCCl -> CCCO.O=C=NCCl | 378 ± 3 | 98 ± 3
CS(=O)(=O)C1NC(=O)NC1=O -> CS(=O)(=O)C1NC(O)=NC1=O | 237 ± 3 | 70 ± 3
CS(=O)(=O)C1NC(=O)NC1=O -> CS(=O)(=O)C1NC(=O)N=C1O | 247 ± 3 | 71 ± 3
CS(=O)(=O)C1NC(=O)NC1=O -> C=S(=O)(O)C1NC(=O)NC1=O | 270 ± 3 | 193 ± 3
CS(=O)(=O)C1NC(=O)NC1=O -> C=S1(=O)OC2(O)NC(=O)NC21 | 300 ± 3 | 272 ± 3
CS(=O)(=O)C1NC(=O)NC1=O -> CS(=O)(=O)c1[nH]c(=O)[nH]c1O | 320 ± 3 | 62 ± 3
CS(=O)(=O)C1NC(=O)NC1=O -> CS(=O)(=O)C(N)C(=O)N=C=O | 381 ± 3 | 112 ± 3